Computed activation energies (electronic energies, gas phase; relative to separate molecules; from a machine-learned potential)

CO[CH2:1]C(N)S.N=[C:2]=C(Br)N=[O:3] → CO[C@H:1]([C@H](N)S)[C:2](=N)/C(Br)=N\[OH:3] (addition): broken C1–H4; formed C1–C2, H4–O3; barrier 32.3 ± 0.8 kcal/mol

COCC(N)[SH:1].N=C=C(Br)[N:2]=[O:3] → COCC(N)[S:1][N:2](C(Br)=C=N)[OH:3] (addition): broken S1–H4; formed S1–N2, H4–O3; barrier 38.2 ± 2.2 kcal/mol

N=[C:2]=C(Br)N=[O:3].NC(S)CO[CH3:1] → N=[CH:2]/C(Br)=N\[O:3][CH2:1]OCC(N)S (addition): broken C1–H4; formed C1–O3, H4–C2; barrier 38.7 ± 0.8 kcal/mol

N=[C:2]=C(Br)N=[O:3].NC(S)CO[CH3:1] → N=[C:2](/C(Br)=N\[OH:3])[CH2:1]OCC(N)S (addition): broken C1–H4; formed C1–C2, H4–O3; barrier 40.0 ± 0.8 kcal/mol